Calculated barriers (electronic energies, gas phase; closed-shell steps only)

From C=CC#C/C(C)=C\P
  CC1=C=C=CC[PH2]=C1   barrier 1.69 ± 0.03 eV  (ring closure (ring of 7))
  CC1=C=C=CCC1P   barrier 3.82 ± 0.09 eV  (ring closure (ring of 6))


From C[C@]1(O)[C@@H](Br)C[C@H]1F
  Br.C[C@]1(O)C=C[C@H]1F   barrier 2.53 ± 0.02 eV  (loss of hydrogen bromide)
  C[C@@]1(O)C=C[C@@H]1Br.F   barrier 2.69 ± 0.02 eV  (loss of hydrogen fluoride)
  C/C(O)=C/F.C=CBr   barrier 3.14 ± 0.09 eV  (retro-[2+2] cycloaddition)
  C=C1[C@@H](Br)C[C@H]1F.O   barrier 3.35 ± 0.02 eV  (loss of water)